Computed reactions, easiest found (electronic energies, gas phase; products apart; ±0.5 kcal/mol)

Reactions of CC/C(O)=C1\CN1
1. C=C(N)C(=O)CC; ΔE = -41.4 kcal/mol, Ea = 29.3 kcal/mol
2. C=N/C=C(\O)CC; ΔE = -28.1 kcal/mol, Ea = 67.0 kcal/mol
3. CC=C=C1CN1.O; ΔE = +28.4 kcal/mol, Ea = 85.2 kcal/mol